Loss of acetic acid, calculated (gas phase, electronic energies; closed-shell steps only; machine-learned potential, ±2 kJ/mol)

barrier in kJ/mol
CS[C@@H](Cl)C#COO[C@@H](C)O>>CC(=O)O.CSC(Cl)C=C=O  20
C=C(O)OC(C)(CC)CO>>C/C=C(\C)CO.CC(=O)O  144
C=C(O)OC(C)(CC)CO>>C=C(CC)CO.CC(=O)O  154
C=C/C=N/OC(C)=O>>C=CC#N.CC(=O)O  157
C=C(O)OC(C)(CC)CO>>CC(=O)O.CC/C(C)=C/O  163
CC(=O)O/N=C/C=C/C1CO1>>CC(=O)O.N#C/C=C/C1CO1  177
CC(=O)O/C=C/C=N/CF>>C#C/C=N/CF.CC(=O)O  274